Calculated reaction path (gas phase, electronic energies; ±0.4 kcal/mol)

CCC(C)(F)C(F)=C=O → C=C(CC)C(F)=C=O.F (loss of hydrogen fluoride)

Start (Å)
C -2.02 0.36 0.67
C -0.71 -0.39 0.81
C 0.21 -0.26 -0.41
C 0.59 1.17 -0.73
F -0.50 -0.75 -1.51
C 1.42 -1.11 -0.24
F 1.26 -2.38 0.19
C 2.65 -0.70 -0.52
O 3.72 -0.31 -0.76
H -2.66 0.16 1.52
H -1.87 1.44 0.62
H -2.55 0.06 -0.23
H -0.90 -1.45 0.95
H -0.15 -0.04 1.68
H 1.05 1.65 0.13
H -0.30 1.73 -1.01
H 1.28 1.21 -1.57

Saddle point (Å), 52.2 kcal/mol above the start
C -1.82 0.48 0.93
C -0.60 -0.42 0.98
C 0.47 -0.09 -0.01
C 0.59 1.21 -0.62
F -0.83 -0.43 -1.79
C 1.42 -1.09 -0.27
F 1.25 -2.36 0.11
C 2.50 -0.83 -1.03
O 3.43 -0.58 -1.65
H -2.56 0.12 1.65
H -1.59 1.51 1.19
H -2.25 0.44 -0.07
H -0.88 -1.46 0.83
H -0.11 -0.36 1.96
H 0.16 2.02 -0.05
H -0.18 0.79 -1.45
H 1.54 1.45 -1.08

Product (Å), 10.3 kcal/mol from the start
C -1.60 0.65 1.17
C -0.52 -0.39 0.96
C 0.53 -0.02 -0.06
C 0.53 1.12 -0.77
F -1.64 -0.47 -2.28
C 1.60 -1.00 -0.22
F 1.35 -2.30 0.11
C 2.82 -0.70 -0.63
O 3.89 -0.40 -0.98
H -2.31 0.29 1.91
H -1.18 1.59 1.53
H -2.15 0.84 0.25
H -0.96 -1.34 0.65
H -0.01 -0.61 1.90
H -0.20 1.89 -0.58
H -0.91 -0.08 -1.86
H 1.28 1.32 -1.52

Changing bonds at start, saddle and product (Å; atoms numbered as listed): C3–F5 1.41, 2.23, 3.13; C4–H16 1.09, 1.21, 2.16; F5–H16 2.54, 1.42, 0.93


C=C1OC(C)=C1COC → C=C=C(COC)C(C)=O (ring opening)

Start (Å)
C -1.14 2.09 -1.67
C -0.78 1.58 -0.51
O -1.12 2.10 0.78
C -0.39 1.01 1.29
C -0.24 0.82 2.74
C -0.04 0.48 0.11
C 0.73 -0.69 -0.37
O -0.15 -1.67 -0.87
C 0.56 -2.76 -1.41
H -0.84 1.61 -2.59
H -1.73 2.99 -1.72
H 0.39 -0.03 2.95
H -1.22 0.66 3.20
H 0.19 1.72 3.19
H 1.32 -1.11 0.46
H 1.43 -0.39 -1.16
H -0.17 -3.48 -1.78
H 1.19 -3.24 -0.66
H 1.20 -2.44 -2.24

Saddle point (Å), 27.6 kcal/mol above the start
C -0.21 2.70 -1.71
C -0.31 1.74 -0.83
O -1.23 2.11 0.83
C -0.57 1.03 1.10
C -0.48 0.49 2.48
C 0.00 0.60 -0.10
C 0.59 -0.68 -0.56
O -0.33 -1.73 -0.36
C 0.18 -2.95 -0.85
H 0.69 2.79 -2.31
H -1.02 3.40 -1.86
H 0.33 -0.22 2.58
H -1.41 -0.01 2.73
H -0.34 1.32 3.17
H 1.52 -0.90 -0.00
H 0.86 -0.60 -1.62
H -0.55 -3.73 -0.62
H 1.14 -3.20 -0.39
H 0.32 -2.91 -1.94

Product (Å), -10.8 kcal/mol from the start
C -0.17 2.58 -2.14
C -0.09 1.70 -1.19
O -0.77 2.36 1.42
C -0.30 1.26 1.19
C 0.02 0.29 2.29
C 0.01 0.82 -0.21
C 0.41 -0.59 -0.51
O -0.69 -1.44 -0.25
C -0.34 -2.79 -0.46
H 0.69 3.18 -2.43
H -1.10 2.74 -2.66
H 1.08 0.05 2.29
H -0.53 -0.64 2.14
H -0.25 0.74 3.25
H 1.26 -0.89 0.12
H 0.72 -0.68 -1.55
H -1.23 -3.39 -0.28
H 0.46 -3.11 0.22
H -0.01 -2.96 -1.49

Bond lengths, start to saddle to product (Å; atoms in order): C2–O3 1.43, 1.93, 2.77


COC[OH+]CS → C[OH+]COCS ([1,3] hydrogen shift)

Start (Å)
C 0.26 -0.49 -1.44
O 0.04 0.82 -0.72
S -1.24 -1.00 -2.23
H 0.54 -1.22 -0.69
H 1.07 -0.29 -2.13
H -0.92 0.99 -0.67
H -1.11 -0.23 -3.31
C 0.68 1.08 0.70
O -0.22 0.90 1.64
C -0.43 -0.46 2.08
H 0.96 2.13 0.61
H 1.53 0.39 0.68
H -1.04 -1.00 1.35
H 0.52 -0.95 2.23
H -0.97 -0.39 3.01

Saddle point (Å), 22.8 kcal/mol above the start
C -0.03 -0.36 -1.74
O -0.16 0.70 -0.70
S -1.55 -0.52 -2.63
H 0.17 -1.30 -1.24
H 0.80 -0.06 -2.37
H -0.88 0.54 0.31
H -1.38 0.55 -3.41
C 0.79 0.72 0.37
O -0.24 0.67 1.38
C -0.16 -0.36 2.40
H 1.32 1.66 0.41
H 1.43 -0.16 0.39
H -0.04 -1.34 1.94
H 0.68 -0.12 3.05
H -1.09 -0.30 2.95

Product (Å), -7.6 kcal/mol from the start
C 0.60 -0.24 -1.87
O 0.93 0.79 -0.94
S -1.13 -0.80 -1.75
H 1.21 -1.13 -1.70
H 0.79 0.16 -2.85
H -1.06 0.05 0.15
H -1.68 0.29 -2.31
C 0.92 0.43 0.35
O -0.52 0.53 0.85
C -0.74 -0.01 2.20
H 1.46 1.16 0.95
H 1.22 -0.60 0.55
H -0.53 -1.07 2.19
H -0.06 0.53 2.85
H -1.77 0.21 2.44

Changing bonds at start, saddle and product (Å; atoms numbered as listed): O2–H6 0.98, 1.25, 2.39; H6–O9 2.42, 1.24, 1.01